Calculated relative energies of isomers, kJ/mol (gas phase, no zero-point energy; best shapes found; ±3 kJ/mol)

CC(C)CC(=N)C(N)=O < CC(C)[C@@H]1N[C@@H]1C(N)=O < CC(C)/C=[NH+]/C=C(/N)[O-] < CC(C)C/[NH+]=C/C(=N)[O-] < CC(C)C1N/C1=C(\N)O
0, 75, 118, 147, 233